Isomers by computed energy, eV (electronic energies, gas phase; best shapes found; machine-learned potential, ±0.03 eV)

CN(CPS)C1=CCC=C1  0.00
C=CC/C=C1/SPCN1C  0.22
C=CC/C=C1/N(C)CP1S  0.52
C=CCC#CN(C)CPS  1.69
C=C/C=C\[C]N(C)CPS  1.98

C=[N+](C(=N)ON=O)[B-](F)(F)F  0.00
[NH+]#CN(CON=O)[B-](F)(F)F  0.20
[NH+]#CN(C[N+](=O)[O-])[B-](F)(F)F  0.28
[NH+]#CN(/C=[N+](\[O-])O)[B-](F)(F)F  0.73

C=C(Cl)C(=O)C(=O)[C@H]1O[C@@H]1Cl  0.00
C=C=C(OCl)C(=O)CC(=O)Cl  1.33
C=C=C(OCl)C(=O)C(Cl)C=O  1.99
C=C=C(OCl)C(=O)[C@H]1O[C@@H]1Cl  2.75

C[SiH](O)/C=C/N  0.00
C[Si@H]1O[C@@H]1CN  1.70
C[SiH2]C(=O)CN  1.91
C[Si-]1[OH+]C1CN  3.09
C=[SiH]C(O)CN  3.34
C[SiH]1O[C-]1C[NH3+]  4.37